Calculated reaction energies (gas phase, no zero-point energy; products apart; closed-shell steps only; ±0.6 kcal/mol)

reaction, reaction energy (kcal/mol)
CC(S)(ON)N(S)C(N)=C=S>>CC1(ON)SC([S-])=C(N)[NH+]1S,-5.9
CC(S)(ON)N(S)C(N)=C=S>>CC(S)(ON)N(S)C(=N)C=S,-14.7
C1N[C@@H]2P[C@@H]2O1>>OCNC1C=P1,+13.5
C1N[C@@H]2P[C@@H]2O1>>C1=[PH]=COCN1,+46.0
C1N[C@@H]2P[C@@H]2O1>>PC1C=NCO1,-9.4
C/C=C(/[SiH2]C)N(C)N>>C/C=C(/[SiH-]C)[NH+](C)N,+50.4
CCCCNB(C)C>>CCC/C=[NH+]/[BH-](C)C,+34.2
CCCCNB(C)C>>CC1CC[NH2+][B-]1(C)C,+17.6
CCCCNB(C)C>>C.CB=NCCCC,+26.8
CCCCNB(C)C>>C.C=BNCCCC,+50.1
CCCCNB(C)C>>C=CCC.CB(C)N,+16.4
CCCCNB(C)C>>C=NB(C)C.CCC,+30.6
CSC(Br)CBr>>Br.CS/C=C/Br,+21.8
CSC(Br)CBr>>CSCC(Br)Br,+3.0
CSC(Br)CBr>>Br.C=C(Br)SC,+20.0
CSC(Br)CBr>>CBr.S=CCBr,+22.6
C=C=NC1=C=CCC=C1Br>>C#C/N=C1\C=CCC=C1Br,-40.5